Calculated reactions and barriers (gas phase, electronic energies; reactants and products apart)

CN1N=C[O:1][CH:2]1O → C[N+](/N=C\[O-:1])=[CH:2]/O (ring opening): broken O1–C2; barrier 19.9 ± 0.5 kcal/mol; energy change 6.8 ± 0.5 kcal/mol

C[N:1]1N=COC1[OH:2] → C[NH+:1]1N=COC1[O-:2] ([1,3] hydrogen shift): broken O2–H3; formed N1–H3; barrier 34.2 ± 0.5 kcal/mol; energy change 15.4 ± 0.5 kcal/mol

CN1N=[CH:1]O[CH:2]1[OH:3] → C[N+]1=[CH:2]O[CH:1]([OH:3])[N-]1 (rearrangement): broken C2–O3; formed C1–O3; barrier 61.5 ± 0.5 kcal/mol; energy change 22.0 ± 0.5 kcal/mol

CN1C(O)O[CH:2]=[N:1]1 → CN1C(O)O[C:2][NH:1]1 ([1,2] hydrogen shift): broken C2–H3; formed N1–H3; barrier 70.3 ± 0.5 kcal/mol; energy change 32.4 ± 0.5 kcal/mol

CN1N=CO[CH:1]1[OH:2] → Cn1nco[c:1]1=[O:2].[H:3][H:4] (loss of hydrogen): broken C1–H3, O2–H4; formed H3–H4; barrier 71.4 ± 0.5 kcal/mol; energy change 1.0 ± 0.5 kcal/mol


CS/[CH:3]=C/C=[O:4].O=C1[S:1][S:2]1 → CS[CH:3]1C=C[O:4][S:2]C(=O)[S:1]1 (two become one): broken S1–S2; formed S1–C3, S2–O4; barrier 29.9 ± 2.1 kcal/mol; energy change -4.8 ± 0.7 kcal/mol

CS/[CH:3]=C/C=[O:4].S1S[C:2]1=[O:1] → CS[CH:3]1C=C[O:4][C:2]2(SS2)[O:1]1 ([4+2] cycloaddition): formed O1–C3, C2–O4; barrier 31.6 ± 0.9 kcal/mol; energy change -1.6 ± 0.7 kcal/mol